Computed reactant, transition state and product (gas phase, electronic energies; machine-learned potential, ±0.7 kcal/mol)

N#CC#CC1=CC2ON12 → N#CC#CC1=N[C@@H]2O[C@H]12 ([1,3] shift of a group)

Reactant (Å):
N 3.70 2.95 0.61
C 2.81 2.22 0.48
C 1.76 1.34 0.34
C 0.83 0.58 0.22
C -0.23 -0.33 0.07
C -1.36 -0.68 0.70
C -1.71 -1.55 -0.48
O -1.76 -0.76 -1.63
N -0.42 -1.25 -1.10
H -1.85 -0.39 1.61
H -2.16 -2.53 -0.50

Transition state (Å), 8.1 kcal/mol above it:
N 3.80 2.82 0.84
C 2.90 2.11 0.64
C 1.85 1.26 0.40
C 0.92 0.52 0.19
C -0.17 -0.37 -0.02
C -1.38 -0.61 0.59
C -1.71 -1.50 -0.59
O -2.28 -0.74 -1.53
N -0.33 -1.22 -1.09
H -1.96 -0.12 1.36
H -2.02 -2.54 -0.48

Product (Å), at -23.3 kcal/mol:
N 3.70 2.92 0.89
C 2.85 2.17 0.64
C 1.85 1.28 0.34
C 0.97 0.49 0.07
C -0.10 -0.40 -0.18
C -1.53 -0.51 0.34
C -1.59 -1.63 -0.58
O -2.33 -0.46 -0.86
N -0.16 -1.38 -1.03
H -1.99 -0.29 1.29
H -2.06 -2.59 -0.59

Changing bonds at start, saddle and product (Å; atoms numbered as listed): O8-N9 1.52, 2.05, 2.37; C6-O8 2.37, 2.31, 1.45


CCOC(F)(Cl)/C(C)=C(\C)N → CCO[C@](F)(Cl)[C@@H](C)C(C)=N ([1,3] hydrogen shift)

Reactant (Å):
C 1.99 1.04 3.09
C 0.81 1.38 2.22
O 0.73 0.37 1.21
C -0.24 0.49 0.28
F -0.19 1.74 -0.28
Cl -1.90 0.44 1.09
C -0.11 -0.61 -0.74
C 0.85 -1.71 -0.39
C -0.86 -0.61 -1.86
C -1.86 0.43 -2.27
N -0.74 -1.62 -2.82
H 2.90 1.03 2.50
H 2.09 1.79 3.87
H 1.85 0.07 3.55
H -0.12 1.38 2.78
H 0.93 2.35 1.74
H 0.51 -2.28 0.47
H 0.99 -2.39 -1.22
H 1.83 -1.31 -0.14
H -1.61 0.78 -3.27
H -2.85 -0.03 -2.32
H -1.90 1.27 -1.60
H -1.55 -1.71 -3.41
H -0.42 -2.51 -2.49

Transition state (Å), 58.0 kcal/mol above it:
C 2.43 1.07 2.81
C 1.20 1.42 2.01
O 1.02 0.36 1.06
C 0.01 0.47 0.19
F 0.03 1.68 -0.45
Cl -1.63 0.58 1.16
C -0.01 -0.63 -0.78
C -0.14 -2.01 -0.15
C -0.90 -0.45 -1.95
C -2.32 -0.05 -2.03
N -0.15 -0.76 -2.97
H 3.31 1.00 2.17
H 2.61 1.85 3.56
H 2.30 0.12 3.33
H 0.32 1.49 2.64
H 1.33 2.36 1.47
H -1.08 -2.13 0.41
H -0.09 -2.79 -0.91
H 0.68 -2.17 0.54
H -2.71 -0.10 -3.04
H -2.91 -0.68 -1.36
H -2.41 0.97 -1.65
H -0.53 -0.94 -3.89
H 0.77 -0.86 -2.17

Product (Å), at -3.6 kcal/mol:
C 2.54 1.10 2.66
C 1.29 1.44 1.90
O 1.06 0.37 0.97
C -0.02 0.46 0.16
F 0.00 1.64 -0.53
Cl -1.55 0.53 1.14
C 0.01 -0.71 -0.81
C -0.30 -2.04 -0.13
C -0.84 -0.51 -2.06
C -2.29 -0.16 -1.93
N -0.23 -0.70 -3.16
H 3.39 1.03 1.99
H 2.74 1.88 3.40
H 2.43 0.16 3.18
H 0.43 1.52 2.56
H 1.39 2.37 1.35
H -1.34 -2.10 0.17
H -0.08 -2.85 -0.82
H 0.32 -2.16 0.76
H -2.78 -0.25 -2.90
H -2.80 -0.81 -1.21
H -2.41 0.86 -1.57
H -0.89 -0.60 -3.94
H 1.04 -0.72 -1.17

Changing bonds at start, saddle and product (Å; atoms numbered as listed): N11-H24 1.00, 1.22, 2.37; C7-H24 2.61, 1.61, 1.09